Substituent effects on [R]CC(=O)OO with formaldehyde oxide ([3+2] cycloaddition), computed (electronic energies, gas phase; relative to separate molecules; lowest routes found; ±1.9 kJ/mol)

R = acetoxy: C=[O+][O-].CC(=O)OCC(=O)OO → CC(=O)OCC1(OO)OCOO1

barrier relative to R = H, reaction energy (kJ/mol)
- 4-pyridyl  -6  -178
- H  0  -170
- methoxymethyl  +5  -169
- hydroxymethyl  +11  -166
- acetoxy  +13  -170
(R = H: -1 kJ/mol)